Addition, calculated barrier (gas phase, electronic energies; relative to separate molecules; closed-shell steps only; ±3 kJ/mol)

barrier in kJ/mol
N=NC(O)NN.NSC(O)=S | NNC(O)N(N)SC(=O)SN | 81
C=C=CC.[CH2-][S+](C)C | [CH2-]/C(=C\C)C[S+](C)C | 83
C=C(NC)SC.C=NC(O)(O)Cl | C/N=C(\CCNC(O)(O)Cl)SC | 98
FC1=CN=NC1.FN1CC1=S | Fc1cnn(SC2CN2F)c1 | 109
BNN=C(N)N.CSCC=S | BNN(SCCSC)C(=N)N | 137
CC1=C(N)OO1.NNC=C=O | CC1=C(NC(=O)CNN)OO1 | 154
N=C=C(N)OO.O=C(F)/C=C\F | N=C=C(NC(O)(F)/C=C\F)OO | 173
C#COC=N.C1=C[C@@H]2N[C@@H]2C1 | C#CO[C@@H](N)[C@H]1C=C[C@H]2N[C@@H]12 | 195
C=CC(=N)Cl.C[C@@H]1[C@H](C)[C@@H]1Cl | C[C@@H]1[C@H](Cl)[C@@H]1CC/C=C(\N)Cl | 219
CB1CC=CC1.O=CC(F)Br | CB1CC=C[C@@H]1[C@H](O)[C@H](F)Br | 269